Calculated relative energies of isomers, kJ/mol (electronic energies, gas phase; best shapes found; machine-learned potential)

isomer,energy
CN(C)C/C(S)=C\N,0
CN(C)CC(=S)CN,16 ± 2
CN(C)/C=C(\S)CN,18 ± 2
CN(C)/C=C(/S)CN,26 ± 2

isomer,energy
C[C@@H]1CC[C@H](O)S1,0
CCC(C)SC=O,15 ± 2
CCCCSC=O,22 ± 2
CC(S)CCC=O,47 ± 2
CCC(C)OC=S,54 ± 2

isomer,energy
C=CSBr,0
S=CCBr,1 ± 1
BrC1CS1,3 ± 1
S/C=C/Br,9 ± 1

isomer,energy
CC1=[O+][BH-]2CC2CC1C,0
BC(=C)CC(C)C(C)=O,26 ± 3
BC1COC(C)=C(C)C1,39 ± 3
B[C@@H]1COC(=C)[C@@H](C)C1,60 ± 3

isomer,energy
CCCC(=S)B(O)O,0
CC/C=C(\S)B(O)O,2 ± 2
CC/C=C(/S)B(O)O,7 ± 2
OB(O)CCCC=S,23 ± 2
CCCC1(S)OB1O,146 ± 2

isomer,energy
NC1COC(=O)N1,0
NC(=O)/N=C/CO,44 ± 2
NC(CO)N=C=O,59 ± 2
NC1COC(O)=N1,61 ± 2
NC1CN1C(=O)O,97 ± 2